Isomers by computed energy, eV (gas phase, electronic energies; best shapes found; from a machine-learned potential, ±0.017 eV)

isomer,energy
C=Cc1coc(C)c1C,0.00
C=C/C(C)=C(/C=C)C=O,0.92
C=C=C(C)/C(C=O)=C/C,1.40
C=C=C(C)/C(C=C)=C\O,1.66
C=C=C(C)C1=CCC1O,2.07

isomer,energy
CCC(F)(Cl)SN=O,0.00
CCC(F)(Cl)ON=S,0.16
O=NCCC(F)(S)Cl,0.26